Calculated reactions and barriers (gas phase, no zero-point energy; reactants and products apart)

reactant: C[CH:4](C=[CH2:3])NS.PCC[C:2]#[N:1]
product: C/[C:4](=C/[CH2:3][C:2](CCP)=[NH:1])NS
bonds: broken C4-H5; formed N1-H5, C2-C3
barrier: 41.9 ± 0.8 kcal/mol
reaction energy: -10.8 ± 0.8 kcal/mol

reactant: CC(NS)[CH:3]=[CH2:2].N#CCC[PH2:1]
product: C[C@H](NS)[C@H:3]([PH:1]CCC#N)[CH3:2]
bonds: broken P1-H4; formed P1-C3, H4-C2
barrier: 49.2 ± 2.1 kcal/mol
reaction energy: -20.8 ± 0.8 kcal/mol

reactant: CC(NS)[CH:3]=[CH2:2].N#CC[CH2:1]P
product: C[C@H](NS)[C@H:3]([C@H:1](P)CC#N)[CH3:2]
bonds: broken C1-H4; formed C1-C3, H4-C2
barrier: 86.0 ± 0.8 kcal/mol
reaction energy: -21.5 ± 0.8 kcal/mol

* * *

reactant: C[Si:2]1(F)C[CH2:3]1.C[Si](C)(N=S)[OH:1]
product: C[Si](C)(N=S)[O:1][Si:2](C)(F)C[CH3:3]
bonds: broken O1-H4, Si2-C3; formed O1-Si2, H4-C3
barrier: 16.7 ± 2.1 kcal/mol
reaction energy: -78.4 ± 2.1 kcal/mol

reactant: C[Si:2]1(F)[CH2:3][CH2:4]1.C[Si](C)(N=S)[OH:1]
product: C[Si](C)(N=S)[O:1][CH2:4]/[CH:3]=[Si:2](\C)F.[H:5][H:6]
bonds: broken O1-H5, Si2-C4, C3-H6; formed O1-C4, H5-H6
barrier: 104.5 ± 2.2 kcal/mol
reaction energy: 37.6 ± 2.1 kcal/mol

* * *

reactant: C1C[C:1]2=[C:2](OO2)S1.C[CH:3]1N=[CH:4]CS1
product: C[C:3]1=N[C@@H:4]([C@:2]23OO[C@H:1]2CCS3)CS1
bonds: broken C3-H5; formed C1-H5, C2-C4
barrier: 17.6 ± 0.9 kcal/mol
reaction energy: -63.7 ± 0.9 kcal/mol

* * *

reactant: C=C[C:1]1(CO)[NH:2][C:3]1=O
product: C=C[C:1](CO)=[NH:2].[O+]#[C-:3]
bonds: broken C1-C3, N2-C3
barrier: 29.0 ± 0.6 kcal/mol
reaction energy: -19.6 ± 0.6 kcal/mol

reactant: O=C1N[C:2]1(C=[CH2:1])[CH2:3][OH:4]
product: O=C1N/[C:2]1=C/[CH3:1].[CH2:3]=[O:4]
bonds: broken C2-C3, O4-H5; formed C1-H5
barrier: 54.5 ± 0.6 kcal/mol
reaction energy: 30.4 ± 0.6 kcal/mol